Calculated relative energies of isomers, kJ/mol (electronic energies, gas phase; best shapes found; ±3 kJ/mol)

CO/C=N/C1=N[C@]2(C)C[C@@H]2N1  0
CO/C=N/C12CN1C(C)=CN2  80
CO/C=N/[C@]12C[C@H](N1)C(C)=N2  91
CO/C=N/C12CC=C(C)N1N2  119

---

C/C(C=O)=C/C[SiH](C)C  0
C/C(C=O)=C(/C)[SiH](C)C  15
C=C(/C(C)=C\O)[SiH](C)C  42
C[C@H]1[C@@](C)(C=O)[Si]1(C)C  43

---

CN(N)B(C=O)CF  0
NN1CC(O)B1CF  44
CN1NC(O)B1CF  54

---

N/C(CC=O)=C(/C=O)CO  0
NC(=C\C=O)/C(=C\O)CO  15
N=C(CC=O)/C(=C\O)CO  31
N[C@]12CCO[C@@]1(C=O)CO2  46
N[C@]1(CC=O)OC[C@@H]1C=O  62
N[C@]1(CC=O)OC[C@H]1C=O  62
NC1(CC=O)OC/C1=C/O  90

---

CN1C=CC(=O)C1=O  0
C=C1C(=O)C(=O)N1C  71
C#CC(=O)C(=O)NC  121
C#CC(=O)/C(O)=N\C  197
C#CC1(O)C(=O)N1C  290
C#CC1(O)O/C1=N\C  315

---

CC(O)(CBr)CSPO  0
CC(Br)(CO)CSPO  13
C[C@](Br)(CS)[C@H](O)PO  68
CC(Br)(CO)C[SH+]P[O-]  108
CC(Br)(CO)C1S[PH2]1O  110